Substituent effects on [R]C1CC(=O)NC1=O ([1,3] hydrogen shift), computed (gas phase, electronic energies; closed-shell steps only; lowest routes found; from a machine-learned potential, ±0.7 kcal/mol)

R = propargyl: C#CCC1CC(=O)NC1=O → C#CCC1=C(O)NC(=O)C1

barrier, reaction energy (kcal/mol)
methyl: 81.9, +24.4
silyl: 72.6, +18.6
trimethylsilyl: 73.9, +21.1
acetoxy: 86.2, +22.8
formyl: 70.3, +7.1
cyanomethyl: 80.0, +25.1
dihydroxyboryl: 73.3, +15.8
vinyl: 79.1, +17.6
hydroxy: 86.5, +26.3
bromo: 78.9, +21.7
dimethylamino: 85.2, +21.6
propargyl: 81.1, +22.4
tert-butyl: 82.5, +24.8
cyano: 73.1, +13.4
mercapto: 78.1, +18.5
isopropenyl: 77.6, +18.4
chloro: 80.0, +21.2
methylsulfonyl: 75.6, +13.8
trifluoromethyl: 76.6, +19.0
oxiranyl: 78.2, +19.2
trifluoromethoxy: 80.9, +23.2
propynyl: 76.4, +15.2
methylthio: 78.5, +18.8
2-hydroxyethyl: 84.6, +20.3
carbamoyl: 77.4, +11.6
fluoro: 85.6, +26.6
fluoromethyl: 77.5, +23.0
methoxymethyl: 84.3, +21.8
chloromethyl: 81.7, +23.5
dimethylphosphino: 78.2, +18.8
difluoromethyl: 79.8, +21.7